Lowest calculated barriers found (gas phase, electronic energies; products apart)

Reactant: Br[C@H]1ON2CO[C@H]12
Product: C=NOC(Br)C=O
Reaction energy: -123 ± 2 kJ/mol
Barrier: 131 ± 2 kJ/mol

Reactant: Br[C@H]1ON2CO[C@H]12
Product: O=CNC(Br)C=O
Reaction energy: -362 ± 2 kJ/mol
Barrier: 208 ± 2 kJ/mol

Reactant: Br[C@H]1ON2CO[C@H]12
Product: BrC1C=NO1.C=O
Reaction energy: +18 ± 2 kJ/mol
Barrier: 220 ± 2 kJ/mol

Reactant: Br[C@H]1ON2CO[C@H]12
Product: C=NC=O.O=CBr
Reaction energy: -229 ± 2 kJ/mol
Barrier: 270 ± 9 kJ/mol